Calculated relative energies of isomers, kJ/mol (gas phase, electronic energies; best shapes found)

| isomer | energy |
|---|---|
| C[SiH2]C1(N)OCCN=C1N | 0 |
| C[SiH2]C1(N)OCCNC1=N | 17 ± 3 |
| C[SiH2]C(=N)/C(N)=N\CCO | 56 ± 3 |
| C=C/N=C(/N)C(N)(O)[SiH2]C | 57 ± 3 |

| isomer | energy |
|---|---|
| C#CC/C(=N\C)C(N)OCC | 0 |
| C=N[C@@]1([C@H](N)OCC)CC1=C | 31 ± 3 |
| C#CC[C@@]1(NC)N[C@H]1OCC | 68 ± 3 |

| isomer | energy |
|---|---|
| C#C/C=C/C=O | 0 |
| C#C/C=C\C=O | 3 ± 1 |
| C#CC1C=CO1 | 133 ± 1 |

| isomer | energy |
|---|---|
| O=C1CCNC([SiH3])=N1 | 0 |
| CC/N=C(/[SiH3])N=C=O | 37 ± 2 |
| CCN1[SiH2]/C1=N\C=O | 93 ± 2 |
| C=N/C([SiH3])=N\C(C)=O | 95 ± 2 |
| C/C=N/C([SiH3])=N\C=O | 99 ± 2 |
| CC/N=C1/[SiH2]N1C=O | 114 ± 2 |
| CCNC(=[SiH2])N=C=O | 122 ± 2 |

| isomer | energy |
|---|---|
| C[C@@]1(N)/C(=N\C#N)S[C@H]1F | 0 |
| C[C@@]12NC(=N)N=C1S[C@H]2F | 8 ± 3 |
| CC(=N)/C(=N\C#N)SCF | 36 ± 3 |
| CC(N)(/C=N\C#N)C(F)=S | 49 ± 3 |
| N=C=N[C@@]12C[C@]1(N)[C@H](F)S2 | 116 ± 3 |
| CC1(N)[CH-][S+](F)/C1=N/C#N | 197 ± 3 |

| isomer | energy |
|---|---|
| CC(=O)C(O)C(C)(C)C | 0 |
| CC(O)C(=O)C(C)(C)C | 3 ± 2 |
| C/C(O)=C(\O)C(C)(C)C | 69 ± 2 |